Easiest reactions found, calculated (electronic energies, gas phase; reactants and products apart; closed-shell steps only; from a machine-learned potential)

C=NCS(C)(=O)=O.P
1. C=NCS(C)=O.O=[PH3]; activation energy 311 ± 3 kJ/mol   energy change -2 ± 2 kJ/mol
C=NCF.P
1. FCNCP; activation energy 167 ± 2 kJ/mol   energy change -93 ± 2 kJ/mol
2. C=NCP.F; activation energy 247 ± 2 kJ/mol   energy change -29 ± 1 kJ/mol
C=NC.O=P(O)(O)O
1. CNCOP(=O)(O)O; activation energy -17 ± 2 kJ/mol   energy change -62 ± 2 kJ/mol
2. C=NCP(O)(O)(O)O; activation energy 218 ± 2 kJ/mol   energy change 84 ± 3 kJ/mol
3. C=NCO[PH](O)(O)O; activation energy 278 ± 3 kJ/mol   energy change 152 ± 2 kJ/mol
C=NCC(=C)C.c1ccncc1
1. C=NC[C@@]1(C)C[C@@H]2C=C[C@H]1N=C2; activation energy 132 ± 4 kJ/mol   energy change -21 ± 4 kJ/mol
2. C=NC[C@@]1(C)C[C@@H]2C=C[C@H]1C=N2; activation energy 139 ± 4 kJ/mol   energy change -22 ± 4 kJ/mol
3. C=C(C)CN1C[C@@H]2C=C[C@H]1C=N2; activation energy 173 ± 4 kJ/mol   energy change 28 ± 4 kJ/mol
4. C=C(C)/C=N/CC1CC=CC=N1; activation energy 183 ± 4 kJ/mol   energy change -4 ± 4 kJ/mol
5. C=C(C)/C=N/CC1C=CN=CC1; activation energy 189 ± 4 kJ/mol   energy change 0 ± 4 kJ/mol
6. C=C(C)/C=N/CC1C=NC=CC1; activation energy 193 ± 4 kJ/mol   energy change 1 ± 4 kJ/mol
7. C=C(C)/C=N\CC1C=NC=CC1; activation energy 212 ± 4 kJ/mol   energy change 33 ± 4 kJ/mol
8. C=NCC(=C)CC1C=CC=NC1; activation energy 222 ± 4 kJ/mol   energy change 45 ± 4 kJ/mol
9. C=NC[C@@H](C)C[C@H]1C=CC=C=N1; activation energy 401 ± 4 kJ/mol   energy change 201 ± 4 kJ/mol
C/N=C\C#N.c1ccncc1
1. CN1[C@@H]2C=C[C@@H](C=N2)[C@H]1C#N; activation energy 132 ± 3 kJ/mol   energy change 30 ± 3 kJ/mol
2. C=N[C@@H](C#N)[C@@H]1CC=CC=N1; activation energy 200 ± 3 kJ/mol   energy change 30 ± 3 kJ/mol
3. C=N[C@@H](C#N)[C@H]1C=CN=CC1; activation energy 206 ± 3 kJ/mol   energy change 35 ± 3 kJ/mol
4. C=N[C@@H](C#N)[C@@H]1C=CN=CC1; activation energy 208 ± 3 kJ/mol   energy change 33 ± 3 kJ/mol
5. C=N[C@@H](C#N)[C@@H]1C=NC=CC1; activation energy 211 ± 3 kJ/mol   energy change 44 ± 3 kJ/mol
6. CN(C=C=N)c1ccccn1; activation energy 338 ± 9 kJ/mol   energy change 11 ± 3 kJ/mol
C=NC.c1ccncc1
1. CN1C[C@@H]2C=C[C@H]1C=N2; activation energy 147 ± 3 kJ/mol   energy change 32 ± 3 kJ/mol
2. C=NCC1C=CC=CN1; activation energy 196 ± 3 kJ/mol   energy change 26 ± 3 kJ/mol
3. C=NCC1C=NC=CC1; activation energy 202 ± 3 kJ/mol   energy change 36 ± 3 kJ/mol
4. C=NCC1CC=CC=N1; activation energy 204 ± 3 kJ/mol   energy change 29 ± 3 kJ/mol
5. C=NCC1C=CC=NC1; activation energy 207 ± 3 kJ/mol   energy change 34 ± 3 kJ/mol
6. C=NCC1C=CN=CC1; activation energy 207 ± 3 kJ/mol   energy change 33 ± 3 kJ/mol
7. C/N=C/C1C=CCC=N1; activation energy 240 ± 3 kJ/mol   energy change 25 ± 3 kJ/mol
8. C/N=C/C1C=CCN=C1; activation energy 244 ± 3 kJ/mol   energy change 27 ± 3 kJ/mol